Isomers, calculated energies in kcal/mol (gas phase, no zero-point energy; best shapes found; from a machine-learned potential, ±0.6 kcal/mol)

C/C=C/C(=O)C(C)(C)C  0
CC(C)(C)C1=CCCO1  4
C=CCC(=O)C(C)(C)C  4
CC(C)(C)C(=O)C1CC1  6
C=C/C=C(\O)C(C)(C)C  10
CC(C)(C)C(O)=C1CC1  29
CC(C)(C)[C@]1(O)[C@H]2C[C@H]21  40

---

C=C[C@]12O[C@H]1CCN2CC  0
C=C=C1C(O)CCN1CC  5
C=C=C(C=O)N(CC)CC  14
C=C=CN(CC)CCC=O  17

---

CC1CCSNCC1=O  0
CC(CCS)C(=O)C=N  5
CC(CC=S)C(=O)CN  8
C[C@H]1CCSN2C[C@@]12O  22
C[C@H]1CCSN2C[C@]12O  24
C=CSNC/C(O)=C/C  30
CCCCSNC=C=O  30
C=CC(C)C(=O)C[NH2+][S-]  31

---

C/C=C/c1c[nH]c2ccccc12  0
C1=C[C@H]2c3ccccc3N[C@H]2C1  2
C=CCc1c[nH]c2ccccc12  4
C=C/C=C1/CNc2ccccc21  16

---

CC(=O)C(N)C=O  0
N/C=C(\O)CC=O  8
N[C@H]1C(=O)C[C@H]1O  11
NC1=C(O)CC1O  23
N=C[C@]1(O)C[C@H]1O  25

---

CC[C@]1(C)CS[C@@H]1CN  0
C/C=C(/C)C(CN)SC  4
CC[C@]1(C)NC[C@H]1SC  11